Calculated start, saddle point and product (gas phase, no zero-point energy; ±2 kJ/mol)

CS/C=C/C(N)=O → CS/C=C/C(=N)O ([1,3] hydrogen shift)

Reactant (Å):
C -0.2 1.4 -0.0
C 0.2 0.2 0.4
C -1.0 1.6 -1.2
N -1.7 0.6 -1.8
O -1.0 2.7 -1.8
S 1.1 -0.1 1.8
C 1.5 -1.9 1.6
H 0.1 2.3 0.5
H -0.0 -0.7 -0.2
H -2.3 0.8 -2.5
H -2.0 -0.1 -1.1
H 2.1 -2.0 0.7
H 0.6 -2.4 1.5
H 2.1 -2.2 2.5

Transition state (Å), 188 kJ/mol above it:
C -0.2 1.3 -0.1
C 0.2 0.1 0.4
C -1.0 1.4 -1.2
N -1.7 0.5 -1.9
O -1.2 2.5 -1.8
S 1.1 -0.1 1.9
C 1.5 -1.8 1.8
H 0.2 2.2 0.3
H -0.2 -0.8 0.0
H -1.9 1.7 -2.5
H -1.8 -0.5 -1.6
H 2.1 -2.0 0.9
H 0.6 -2.4 1.7
H 2.1 -2.1 2.7

Product (Å), at 46 kJ/mol:
C -0.3 1.2 -0.1
C 0.1 0.0 0.4
C -1.1 1.3 -1.3
N -1.8 0.3 -1.9
O -1.2 2.5 -1.8
S 1.1 -0.1 1.8
C 1.6 -1.8 1.8
H 0.1 2.1 0.2
H -0.2 -0.9 -0.0
H -1.8 2.5 -2.6
H -1.7 -0.5 -1.4
H 2.2 -2.0 0.9
H 0.7 -2.4 1.8
H 2.1 -2.0 2.7

Bond lengths, start to saddle to product (Å; atoms in order): N4-H10 1.01, 1.32, 2.24; O5-H10 2.44, 1.32, 0.96


NOC1(N)CCO1 → [NH-]OC(=[NH2+])CCO

Reactant (Å):
N -1.9 -0.9 0.8
O -0.5 -1.1 0.4
C -0.1 -0.0 -0.3
N -0.8 0.2 -1.5
C 1.5 -0.2 -0.4
C 1.5 0.9 0.6
O 0.1 1.2 0.5
H -1.9 -0.5 1.7
H -2.3 -1.8 0.8
H -0.6 1.1 -1.9
H -1.8 0.2 -1.2
H 1.8 -1.1 -0.2
H 1.8 0.2 -1.4
H 1.8 0.5 1.6
H 2.1 1.8 0.4

Transition state (Å), 150 kJ/mol above it:
N -1.7 -0.7 0.8
O -0.4 -1.3 0.2
C -0.0 -0.5 -0.7
N -0.9 -0.0 -1.6
C 1.3 0.0 -0.5
C 1.1 0.8 0.9
O -0.2 1.2 0.9
H -1.1 0.3 1.0
H -1.9 -1.4 1.5
H -0.6 0.8 -2.1
H -1.8 -0.2 -1.4
H 2.1 -0.8 -0.4
H 1.6 0.7 -1.3
H 1.3 0.0 1.7
H 1.8 1.6 0.9

Product (Å), at 74 kJ/mol:
N -1.9 -1.7 0.2
O -0.6 -1.3 0.3
C -0.2 -0.4 -0.5
N -1.1 -0.1 -1.4
C 1.2 0.1 -0.4
C 1.3 0.9 0.9
O 0.4 1.9 1.0
H -0.5 1.6 1.3
H -2.0 -2.4 0.9
H -0.9 0.6 -2.1
H -2.0 -0.5 -1.3
H 1.9 -0.7 -0.5
H 1.3 0.8 -1.2
H 1.2 0.2 1.8
H 2.3 1.3 1.0

Changing bonds at start, saddle and product (Å; atoms numbered as listed): N1-H8 1.02, 1.25, 3.78; C3-O7 1.45, 2.37, 2.90; O7-H8 2.83, 1.29, 0.96


CCC1=C(S)CCC(F)=N1 → CCC1N=C(F)CCC1=S

Reactant (Å):
C -1.0 1.1 -2.3
C 0.1 1.5 -1.4
C 0.3 0.4 -0.3
C -0.1 0.5 1.0
S -0.9 2.0 1.6
C 0.2 -0.6 1.9
C 0.2 -1.9 1.2
C 0.9 -1.8 -0.1
F 1.5 -2.9 -0.5
N 1.0 -0.7 -0.8
H -1.1 1.8 -3.1
H -2.0 1.0 -1.8
H -0.8 0.1 -2.8
H -0.1 2.4 -0.9
H 1.0 1.6 -1.9
H -0.5 1.9 2.8
H -0.5 -0.6 2.7
H 1.2 -0.4 2.4
H 0.7 -2.7 1.8
H -0.8 -2.2 1.0

Transition state (Å), 198 kJ/mol above it:
C -1.1 1.2 -2.1
C 0.2 1.6 -1.2
C 0.4 0.5 -0.2
C -0.2 0.6 1.1
S -1.4 1.7 1.5
C 0.0 -0.7 1.9
C 0.1 -1.9 1.1
C 1.1 -1.6 -0.0
F 1.9 -2.7 -0.4
N 1.2 -0.5 -0.6
H -1.3 2.0 -2.8
H -2.0 1.1 -1.4
H -0.9 0.3 -2.6
H -0.0 2.5 -0.7
H 1.0 1.7 -1.9
H 0.7 1.3 1.1
H -0.8 -0.8 2.6
H 0.9 -0.6 2.5
H 0.5 -2.8 1.7
H -0.8 -2.2 0.7

Product (Å), at 8 kJ/mol:
C -0.9 1.0 -2.0
C 0.2 1.7 -1.1
C 0.7 0.8 0.0
C -0.3 0.6 1.2
S -1.5 1.6 1.5
C -0.1 -0.7 2.0
C -0.0 -1.9 1.0
C 0.9 -1.5 -0.1
F 1.4 -2.6 -0.7
N 1.2 -0.4 -0.5
H -1.2 1.6 -2.8
H -1.8 0.8 -1.4
H -0.6 0.0 -2.4
H -0.2 2.6 -0.7
H 1.0 1.9 -1.8
H 1.5 1.3 0.5
H -0.9 -0.8 2.7
H 0.9 -0.5 2.5
H 0.3 -2.7 1.6
H -1.0 -2.1 0.7

Bond lengths, start to saddle to product (Å; atoms in order): S5-H16 1.34, 2.22, 3.21; C3-H16 3.55, 1.62, 1.10